Calculated start, saddle point and product (electronic energies, gas phase; from a machine-learned potential, ±3 kJ/mol)

O=CC(CC(F)F)C(=O)O → O/C=C/CC(F)F.O=C=O (loss of carbon dioxide)

Reactant (Å):
C 0.525 0.371 0.941
C -0.200 0.197 -0.386
C 0.116 1.319 -1.351
O -0.091 1.266 -2.542
C -0.129 -0.371 2.080
F 0.489 -0.024 3.238
F -1.430 0.027 2.188
C 0.003 -1.203 -0.976
O 0.402 -2.111 -0.300
O -0.335 -1.364 -2.252
H 0.529 1.426 1.222
H 1.557 0.031 0.863
H -1.280 0.288 -0.213
H 0.530 2.236 -0.903
H -0.109 -1.451 1.981
H -0.467 -0.488 -2.661

Transition state (Å), 110 kJ/mol above it:
C 0.461 0.436 1.030
C -0.182 0.276 -0.328
C 0.187 1.187 -1.332
O -0.224 1.075 -2.540
C -0.265 -0.352 2.088
F 0.303 -0.108 3.295
F -1.560 0.071 2.162
C 0.163 -1.319 -1.087
O 0.722 -2.040 -0.313
O -0.318 -1.344 -2.222
H 0.459 1.479 1.350
H 1.490 0.079 1.003
H -1.252 0.076 -0.313
H 0.915 1.976 -1.160
H -0.268 -1.425 1.916
H -0.520 0.083 -2.619

Product (Å), at -17 kJ/mol:
C 0.274 1.025 1.167
C -0.203 0.858 -0.241
C 0.617 0.897 -1.291
O 0.267 0.719 -2.590
C 0.188 -0.268 1.939
F 0.500 -0.054 3.244
F -1.091 -0.743 1.910
C -0.671 -2.203 -1.144
O 0.181 -2.664 -0.510
O -1.526 -1.749 -1.786
H -0.326 1.761 1.705
H 1.311 1.359 1.190
H -1.261 0.680 -0.394
H 1.679 1.083 -1.194
H 0.838 -1.053 1.558
H -0.669 0.502 -2.635

Bond lengths, start to saddle to product (Å; atoms in order): C2–C8 1.53, 1.80, 3.23; O10–H16 0.98, 1.50, 2.55; O4–H16 1.80, 1.04, 0.96


CO[C@H]1C(=C(C)C)[C@H]1F → C=C(C)/C(=C\F)COC

Reactant (Å):
C 1.374 2.330 -1.797
O 0.735 1.098 -1.507
C -0.097 1.216 -0.405
C -0.265 0.041 0.449
C -0.656 -1.222 0.548
C -1.384 -1.903 -0.570
C -0.363 -2.037 1.770
C 0.515 1.137 1.004
F 1.875 0.991 1.093
H 2.007 2.643 -0.966
H 0.637 3.111 -2.005
H 1.984 2.170 -2.681
H -0.919 1.921 -0.529
H -2.342 -2.290 -0.220
H -0.806 -2.756 -0.929
H -1.554 -1.224 -1.401
H 0.168 -1.455 2.519
H -1.290 -2.417 2.205
H 0.245 -2.904 1.507
H 0.139 1.783 1.787

Transition state (Å), 212 kJ/mol above it:
C 0.890 1.951 -2.208
O 0.348 0.735 -1.727
C -0.495 0.870 -0.647
C -0.012 0.214 0.616
C -0.375 -1.141 0.705
C -1.075 -1.555 -0.481
C -0.241 -1.974 1.934
C 0.758 0.988 1.424
F 1.646 0.462 2.284
H 1.585 2.372 -1.478
H 0.099 2.676 -2.412
H 1.421 1.724 -3.128
H -0.975 1.847 -0.583
H -1.791 -2.366 -0.358
H -0.504 -1.659 -1.405
H -1.443 -0.372 -0.811
H -0.184 -1.361 2.832
H -1.096 -2.648 2.015
H 0.655 -2.597 1.901
H 0.792 2.066 1.398

Product (Å), at -86 kJ/mol:
C 1.090 1.121 -2.086
O -0.264 0.735 -1.990
C -0.849 1.105 -0.757
C -0.249 0.422 0.449
C -0.398 -1.034 0.608
C -0.937 -1.767 -0.379
C 0.040 -1.694 1.886
C 0.363 1.244 1.307
F 0.947 0.857 2.451
H 1.710 0.600 -1.352
H 1.203 2.200 -1.937
H 1.423 0.861 -3.086
H -0.779 2.191 -0.628
H -1.062 -2.834 -0.251
H -1.233 -1.336 -1.323
H -1.902 0.840 -0.844
H -0.436 -1.234 2.751
H -0.222 -2.749 1.863
H 1.116 -1.606 2.033
H 0.445 2.311 1.158

Bond lengths, start to saddle to product (Å; atoms in order): C3–C8 1.54, 2.42, 2.40; C6–H16 1.09, 1.28, 2.82; C3–H16 3.01, 1.57, 1.09


C=C(C=O)SC → C=[S+]/C(C)=C\[O-] ([1,4] hydrogen shift)

Reactant (Å):
C -0.109 -0.543 -1.950
C -0.000 -0.484 -0.614
C 1.355 -0.650 -0.034
O 1.604 -0.735 1.144
S -1.419 -0.388 0.414
C -0.950 0.901 1.590
H -1.061 -0.440 -2.448
H 0.770 -0.721 -2.557
H 2.157 -0.692 -0.792
H -1.802 1.007 2.256
H -0.779 1.843 1.075
H -0.075 0.604 2.155

Transition state (Å), 322 kJ/mol above it:
C 0.026 0.446 -1.256
C 0.228 -0.691 -0.432
C 1.475 -0.977 0.241
O 1.615 -1.773 1.153
S -1.341 -1.067 0.313
C -1.322 0.546 1.019
H -0.805 0.383 -1.957
H 0.900 0.968 -1.635
H 2.342 -0.428 -0.171
H -2.190 0.788 1.629
H -0.652 1.106 -0.380
H -0.368 0.846 1.450

Product (Å), at +100 kJ/mol:
C 0.471 0.859 -0.759
C 0.397 -0.423 -0.006
C 1.421 -1.441 -0.078
O 1.401 -2.516 0.497
S -0.881 -0.790 0.983
C -1.967 0.429 0.964
H -0.351 0.953 -1.475
H 1.408 0.909 -1.309
H 2.273 -1.167 -0.728
H -2.829 0.288 1.595
H 0.417 1.723 -0.091
H -1.850 1.324 0.377

Changing bonds at start, saddle and product (Å; atoms numbered as listed): C6–H11 1.09, 1.65, 2.91; C1–H11 3.91, 1.29, 1.09